Lowest calculated barriers found (gas phase, no zero-point energy; relative to separate molecules; machine-learned potential)

reactant: C1=NC=CCN=1.FC12O[PH]1=C2Br
product: [O-]/C(F)=C(/Br)P[N+]1=C=NC=CC1
barrier: -12 ± 4 kJ/mol
reaction energy: -93 ± 9 kJ/mol


reactant: CNC(C)(C)S.N=CCN=N
product: CN(C(N)CN=N)C(C)(C)S
barrier: 189 ± 3 kJ/mol
reaction energy: -49 ± 3 kJ/mol